Computed reactant, transition state and product (electronic energies, gas phase; ±0.6 kcal/mol)

CCNN(C)/C=C/O → C/N=C\CO.CC=N

20
reactant, positions in Å
C -0.98 0.51 1.84
C -1.31 1.15 0.50
N -1.49 0.16 -0.56
N -0.32 -0.55 -0.96
C -0.19 -1.84 -0.33
C 0.85 0.22 -1.08
C 2.07 -0.16 -0.68
O 3.23 0.54 -0.94
H -1.69 -0.27 2.08
H 0.02 0.09 1.83
H -1.01 1.26 2.63
H -0.55 1.89 0.26
H -2.27 1.68 0.57
H -1.85 0.61 -1.39
H 0.49 -2.45 -0.92
H -1.17 -2.31 -0.32
H 0.18 -1.80 0.70
H 0.72 1.16 -1.60
H 2.27 -1.08 -0.15
H 3.01 1.32 -1.44

20
transition state, 40.0 kcal/mol above the reactant
C -0.95 0.23 2.10
C -1.02 0.75 0.68
N -1.67 -0.06 -0.21
N -0.14 -0.83 -1.59
C 0.16 -1.97 -0.74
C 0.68 0.19 -1.57
C 1.51 0.56 -0.49
O 2.28 1.68 -0.52
H -1.93 0.30 2.58
H -0.66 -0.82 2.11
H -0.24 0.80 2.69
H 0.16 0.80 0.31
H -1.25 1.82 0.61
H -2.00 0.47 -1.01
H 0.96 -2.54 -1.21
H -0.73 -2.59 -0.67
H 0.47 -1.71 0.28
H 0.51 0.96 -2.32
H 1.90 -0.16 0.21
H 1.97 2.26 -1.23

20
product, -17.4 kcal/mol relative to the reactant
C -1.03 2.64 2.28
C -1.62 2.26 0.97
N -0.98 1.54 0.13
N 0.48 -1.75 -2.29
C 0.37 -3.10 -1.75
C 0.93 -0.83 -1.54
C 1.36 -0.92 -0.09
O 1.63 0.36 0.44
H -1.68 2.32 3.09
H -0.05 2.18 2.41
H -0.94 3.72 2.35
H 0.60 -1.45 0.49
H -2.62 2.63 0.76
H -1.52 1.37 -0.71
H 0.75 -3.80 -2.49
H -0.68 -3.33 -1.60
H 0.91 -3.26 -0.81
H 1.01 0.17 -1.97
H 2.29 -1.50 -0.02
H 0.79 0.86 0.38

Bond lengths, start to saddle to product (Å; atoms in order): C2-H12 1.10, 1.24, 4.34; N3-N4 1.42, 2.19, 4.34; C7-H12 3.46, 1.58, 1.10


N=C(S)/C=C1/CCN1 → N#C/C=C1/CCN1.S (loss of hydrogen sulfide)

16
reactant, positions in Å
N -1.15 -2.03 0.03
C -0.62 -1.58 -1.06
S -0.77 -2.51 -2.57
C 0.09 -0.33 -1.10
C 0.24 0.40 0.03
C 0.87 1.73 0.40
C 0.34 1.44 1.84
N -0.16 0.17 1.30
H -1.61 -2.93 -0.12
H -0.06 -1.69 -3.35
H 0.50 0.04 -2.03
H 0.43 2.59 -0.09
H 1.95 1.76 0.31
H 1.10 1.32 2.61
H -0.44 2.12 2.18
H -0.73 -0.59 1.63

16
transition state, 55.0 kcal/mol above the reactant
N -1.40 -2.11 -0.45
C -0.73 -1.23 -0.90
S -0.40 -3.07 -2.70
C -0.08 -0.00 -0.99
C 0.18 0.65 0.17
C 0.81 1.97 0.55
C 0.38 1.62 2.01
N -0.08 0.34 1.46
H -1.32 -3.07 -0.98
H 0.06 -3.81 -3.72
H 0.21 0.39 -1.95
H 0.32 2.84 0.12
H 1.88 2.03 0.39
H 1.19 1.53 2.73
H -0.42 2.23 2.41
H -0.64 -0.41 1.85

16
product, 5.3 kcal/mol relative to the reactant
N -0.92 -1.80 -1.28
C -0.54 -0.70 -1.17
S -0.13 -4.68 -3.30
C -0.08 0.62 -0.96
C 0.21 1.04 0.28
C 0.62 2.35 0.91
C 0.34 1.64 2.27
N 0.17 0.40 1.50
H -0.54 -3.72 -2.46
H -1.06 -5.54 -2.88
H 0.03 1.28 -1.81
H -0.01 3.20 0.68
H 1.67 2.60 0.76
H 1.15 1.61 2.99
H -0.58 1.99 2.75
H -0.37 -0.41 1.73

Bond lengths, start to saddle to product (Å; atoms in order): N1-H9 1.02, 1.10, 2.29; C2-S3 1.78, 2.60, 4.53; S3-H9 2.62, 1.95, 1.34


NC(Cl)(C=O)OC[SiH3] → Cl.N=C(C=O)OC[SiH3] (loss of hydrogen chloride)

16
reactant, positions in Å
N 1.84 0.05 0.79
C 1.01 0.74 -0.10
Cl 0.48 2.41 0.57
C 1.75 1.14 -1.37
O 2.94 1.14 -1.45
O -0.12 0.07 -0.49
C -0.90 -0.49 0.57
Si -2.46 -1.22 -0.19
H 1.57 0.16 1.75
H 2.80 0.36 0.65
H 1.08 1.45 -2.19
H -0.32 -1.26 1.08
H -1.16 0.29 1.29
H -3.25 -0.16 -0.83
H -2.10 -2.24 -1.19
H -3.24 -1.84 0.89

16
transition state, 19.3 kcal/mol above the reactant
N 1.86 0.16 0.71
C 1.14 0.37 -0.36
Cl 0.19 2.38 1.50
C 1.82 1.00 -1.56
O 3.00 1.22 -1.53
O -0.06 -0.00 -0.57
C -0.86 -0.52 0.54
Si -2.50 -1.15 -0.16
H 1.37 0.25 1.60
H 2.77 0.59 0.68
H 1.16 1.22 -2.40
H -0.29 -1.32 1.03
H -0.97 0.33 1.23
H -3.17 -0.05 -0.87
H -2.23 -2.26 -1.08
H -3.29 -1.61 0.99

16
product, 0.3 kcal/mol relative to the reactant
N 1.64 0.70 0.60
C 1.20 0.41 -0.55
Cl 0.52 0.60 3.55
C 2.02 0.55 -1.82
O 3.15 0.95 -1.79
O -0.02 -0.05 -0.82
C -0.88 -0.23 0.32
Si -2.53 -0.89 -0.30
H 0.99 0.65 2.33
H 2.60 1.02 0.51
H 1.51 0.26 -2.75
H -0.41 -0.92 1.02
H -1.00 0.72 0.84
H -3.16 0.10 -1.19
H -2.31 -2.15 -1.04
H -3.39 -1.14 0.87

Changing bonds at start, saddle and product (Å; atoms numbered as listed): N1-H9 1.01, 1.02, 1.85; C2-Cl3 1.88, 2.89, 4.16; Cl3-H9 2.76, 2.44, 1.31